Calculated reaction energies (electronic energies, gas phase; reactants and products apart; ±0.03 eV)

C#C/C=C\C#N.C=C/C=C/OC

| product | reaction energy (eV) |
|---|---|
| COC1/C=C/CC=C=CC=C=N1 | -0.06 |


C=C(O)/C=C(/F)C(=C)S

| product | reaction energy (eV) |
|---|---|
| CC1(O)C=C(F)C(=S)C1 | -1.03 |
| OC1=CC(F)=C(S)CC1 | -1.12 |


C=C1CC(C)N(OC)C1=O

| product | reaction energy (eV) |
|---|---|
| C=C1CC(C)N=C1O.C=O | -0.56 |
| C=CCC(=C)/C(O)=N/OC | 0.81 |
| C=C=CC(C)N(C=O)OC | 1.62 |